Calculated reactions, lowest barriers found (gas phase, no zero-point energy; products apart; closed-shell steps only; machine-learned potential)

reaction, reaction energy, barrier (kcal/mol)
C#CN1C[C@]12C[C@@H]2C>>C=C=NCC1=CC1C  -9 ± 1  40 ± 1
C#CN1C[C@]12C[C@@H]2C>>C=C1CN=C=CC1C  -30 ± 1  45 ± 1
C#CN1C[C@]12C[C@@H]2C>>C/C=C1\CC=C=NC1  -31 ± 1  45 ± 1
C#CN1C[C@]12C[C@@H]2C>>C#CNCC1=CC1C  6 ± 1  75 ± 1
C#CN1C[C@]12C[C@@H]2C>>C=[C-][N+]1=C[C@]12C[C@@H]2C  43 ± 1  80 ± 1
C#CN1C[C@]12C[C@@H]2C>>CC=C=NCC1=CC1  -8 ± 1  87 ± 1
OC1CCCNO1>>O=CCCCNO  10 ± 1  48 ± 1
OC1CCCNO1>>[O-][NH+]1CCCC1O  18 ± 1  63 ± 2
OC1CCCNO1>>C1=CONCC1.O  19 ± 1  71 ± 1